Calculated reactions (gas phase, no zero-point energy; relative to separate molecules; closed-shell steps only; ±0.6 kcal/mol)

# CC1=CC(C)=NCC1N
→ CC1=C[C@H](C)[C@H](N)C=N1: activation energy 44 kcal/mol  ([1,5] hydrogen shift)
→ C=N/C(C)=C\C(C)=C/N: activation energy 49 kcal/mol  (ring opening)
→ CC1=C(N)CN2[C@H](C)[C@@H]12: activation energy 71 kcal/mol
→ C=NC(C)/C=C(/C)C=N: activation energy 77 kcal/mol
→ C/C=C/C(C)=N\CC=N: activation energy 107 kcal/mol


# C1C2=C1S2.ONC1C=C1Br
→ ON/C=C(\Br)[C@@H]1[C@]23C[C@]12S3: activation energy 0 kcal/mol


# CC1SCN(C)N1C
→ C=NC(C)SCNC: activation energy 68 kcal/mol
→ C=NCSC(C)NC: activation energy 69 kcal/mol
→ C[C-]1SC[NH+](C)N1C: activation energy 74 kcal/mol  (hydrogen shift)


# CSC(=O)[C@H]1C=C[C@@]1(N)SC
→ CSC(=O)/C=C/C=C(/N)SC: activation energy 19 kcal/mol  (ring opening)
→ CSC(=O)/C=C\C=C(/N)SC: activation energy 23 kcal/mol  (ring opening)


# OCC(Cl)N[SiH3]
→ OC/C=[NH+]/[SiH3].[Cl-]: activation energy 19 kcal/mol  (dissociation)
→ ClC1CO[SiH2]N1.[H][H]: activation energy 40 kcal/mol  (loss of hydrogen)
→ OC(Cl)CN[SiH3]: activation energy 55 kcal/mol
→ CC(Cl)N[SiH2]O: activation energy 77 kcal/mol
→ C=C(Cl)N[SiH3].O: activation energy 78 kcal/mol  (loss of water)
→ O[C@H]1[SiH2]N[C@@H]1Cl.[H][H]: activation energy 84 kcal/mol  (loss of hydrogen)


# CO/C=C1\OC1C=N
→ C=[O+][CH-][C@H]1O[C@@H]1C=N: activation energy 57 kcal/mol  ([1,4] hydrogen shift)
→ CO/C=C/C(=O)C=N: activation energy 87 kcal/mol